[R][SiH2]Cl with silane: computed barriers for 7 substituents R (gas phase, electronic energies; relative to separate molecules; closed-shell steps only; lowest routes found; machine-learned potential, ±1.5 kJ/mol)

R = methoxy: CO[SiH2]Cl.[SiH4] → CO[SiH]([SiH3])Cl.[H][H]

barrier, kJ/mol
FC(F)[SiH2]Cl.[SiH4] → FC(F)[SiH]([SiH3])Cl.[H][H]: 264
[SiH3]Cl.[SiH4] → [H][H].[SiH3][SiH2]Cl: 267
NC[SiH2]Cl.[SiH4] → NC[SiH]([SiH3])Cl.[H][H]: 268
F[SiH2]Cl.[SiH4] → F[SiH]([SiH3])Cl.[H][H]: 274
N#CC[SiH2]Cl.[SiH4] → N#CC[SiH]([SiH3])Cl.[H][H]: 276
Cl[SiH2]Br.[SiH4] → [H][H].[SiH3][SiH](Cl)Br: 280
CO[SiH2]Cl.[SiH4] → CO[SiH]([SiH3])Cl.[H][H]: 286